Calculated reactions (gas phase, electronic energies; reactants and products apart; closed-shell steps only)

reactant: C[SiH:1]1CCC(=[O:2])[CH2:3]1
product: C[SiH:1]1CCC(=[CH2:3])[O:2]1
bonds: broken Si1–C3; formed Si1–O2
reaction energy: -13.0 ± 0.5 kcal/mol
barrier: 46.0 ± 0.6 kcal/mol

reactant: C1C[SiH:2]([CH3:1])[CH2:4]C1=[O:3]
product: C(C[SiH:2]=[CH2:1])C([OH:3])=[CH2:4]
bonds: broken C1–H5, Si2–C4; formed O3–H5
reaction energy: 55.2 ± 0.5 kcal/mol
barrier: 64.3 ± 0.5 kcal/mol

reactant: C[SiH]1CCC(=[O:1])[CH2:2]1
product: C[SiH]1CCC([OH:1])=[CH:2]1
bonds: broken C2–H3; formed O1–H3
reaction energy: 5.3 ± 0.5 kcal/mol
barrier: 65.9 ± 0.5 kcal/mol

reactant: C[SiH]1CC(=[O:2])[CH2:1]C1
product: C[SiH]1CC([OH:2])=[CH:1]C1
bonds: broken C1–H3; formed O2–H3
reaction energy: 8.4 ± 0.5 kcal/mol
barrier: 69.1 ± 0.5 kcal/mol

reactant: C[SiH:1]1CC[C:2](=O)[CH2:3]1
product: C[Si:1](CC[CH:2]=O)=[CH2:3]
bonds: broken Si1–H4, C2–C3; formed C2–H4
reaction energy: 38.7 ± 0.5 kcal/mol
barrier: 72.7 ± 0.5 kcal/mol

reactant: C[SiH]1C[CH2:1][C:2](=O)[CH2:3]1
product: C[SiH](C[CH3:1])[CH:3]=[C:2]=O
bonds: broken C1–C2, C3–H4; formed C1–H4
reaction energy: 9.8 ± 0.5 kcal/mol
barrier: 82.4 ± 0.5 kcal/mol

reactant: C=C=[C:1]=C1NCC(=O)P1[NH2:2]
product: C=C=[CH:1]C1=P(=[NH:2])C(=O)CN1
bonds: broken N2–H3; formed C1–H3
reaction energy: 16.9 ± 0.7 kcal/mol
barrier: 38.4 ± 0.7 kcal/mol

reactant: C=[C:1]=C=[C:2]1NCC(=O)[P:3]1[NH2:4]
product: C=[CH:1]C#[C:2]NCC(=O)[P:3]=[NH:4]
bonds: broken C2–P3, N4–H5; formed C1–H5
reaction energy: 24.1 ± 0.7 kcal/mol
barrier: 47.2 ± 0.7 kcal/mol

reactant: O=C1CNC(=C=C=[CH2:1])P1[NH2:2]
product: O=C1CNC(C#C[CH3:1])=P1=[NH:2]
bonds: broken N2–H3; formed C1–H3
reaction energy: 17.5 ± 0.7 kcal/mol
barrier: 47.2 ± 0.8 kcal/mol

reactant: N[P:3]1C(=C=C=[CH2:1])NC[C:2]1=O
product: N/[P:3]=C1\C#C[CH2:1][C:2](=O)CN1
bonds: broken C2–P3; formed C1–C2
reaction energy: 13.4 ± 0.7 kcal/mol
barrier: 67.4 ± 0.7 kcal/mol

reactant: C=[C:1]=[C:2]=C1NCC(=O)P1[NH2:3]
product: C=[C:1]1[CH:2]=C2NCC(=O)P2[NH:3]1
bonds: broken N3–H4; formed C1–N3, C2–H4
reaction energy: -27.7 ± 0.7 kcal/mol
barrier: 73.8 ± 0.8 kcal/mol

reactant: C=C=C=[C:1]1NCC(=O)[P:2]1[NH2:3]
product: C=C=C=[CH:1]NCC(=O)[P:2]=[NH:3]
bonds: broken C1–P2, N3–H4; formed C1–H4
reaction energy: 27.6 ± 0.7 kcal/mol
barrier: 78.0 ± 0.7 kcal/mol

reactant: C=C/[CH:3]=C/N=[NH:4].FNO[CH:2]=[CH2:1]
product: C=C[C@@H:3]1C=N[NH:4][CH2:1][C@@H:2]1ONF
bonds: formed C1–N4, C2–C3
reaction energy: -39.2 ± 0.8 kcal/mol
barrier: 23.9 ± 0.8 kcal/mol

reactant: FNO[CH:2]=[CH2:1].N=N/[CH:4]=C/C=[CH2:3]
product: N=N[C@@H:4]1C=C[CH2:3][C@@H:2](ONF)[CH2:1]1
bonds: formed C1–C4, C2–C3
reaction energy: -42.0 ± 0.8 kcal/mol
barrier: 29.3 ± 0.8 kcal/mol

reactant: C(=C/[B:2]1C[CH2:3]1)/[NH2:1]
product: C(/C=[B:2]\C[CH3:3])=[NH:1]
bonds: broken N1–H4, B2–C3; formed C3–H4
reaction energy: 10.6 ± 0.4 kcal/mol
barrier: 25.5 ± 0.4 kcal/mol

reactant: N/C=C\[B:1]1[CH2:2][CH2:3]1
product: N/C=C\[BH:1][CH:3]=[CH2:2]
bonds: broken B1–C2, C3–H4; formed B1–H4
reaction energy: -10.6 ± 0.4 kcal/mol
barrier: 46.5 ± 0.4 kcal/mol

reactant: N/C=C\[B:1]1[CH2:2][CH2:3]1
product: N/C=C\[B:1]=[CH:2]\[CH3:3]
bonds: broken B1–C3, C2–H4; formed C3–H4
reaction energy: 4.9 ± 0.4 kcal/mol
barrier: 51.1 ± 0.4 kcal/mol

reactant: O=NC1=C[CH:1]2C[N:2]2N1
product: [O-]/N=C1/C=[CH:1]C[N:2]=[NH+]1
bonds: broken C1–N2
reaction energy: -15.0 ± 0.7 kcal/mol
barrier: 4.7 ± 0.6 kcal/mol

reactant: O=NC1=C[CH:1]2N(N1)[CH2:2]2
product: [O-]/N=C1/C=[CH:1][N+](=[CH2:2])N1
bonds: broken C1–C2
reaction energy: -2.2 ± 0.7 kcal/mol
barrier: 36.0 ± 2.1 kcal/mol

reactant: C=N/[N:1]=C/[OH:2]
product: C=N[NH:1]C=[O:2]
bonds: broken O2–H3; formed N1–H3
reaction energy: -7.9 ± 0.4 kcal/mol
barrier: 36.2 ± 0.4 kcal/mol

reactant: C=N/N=[CH:1]/[OH:2]
product: C=NN=[C:1]=[O:2].[H:3][H:4]
bonds: broken C1–H3, O2–H4; formed H3–H4
reaction energy: 24.0 ± 0.3 kcal/mol
barrier: 87.8 ± 0.3 kcal/mol

reactant: C[CH:2]=[C:3]=NCCl.SC1CCN1[OH:1]
product: C[CH2:2]/[C:3](=N/CCl)[O:1]N1CCC1S
bonds: broken O1–H4; formed O1–C3, H4–C2
reaction energy: -30.4 ± 0.8 kcal/mol
barrier: 45.5 ± 0.9 kcal/mol

reactant: CC1=C(C)[C:2](O)(Cl)[S:1][C]1
product: CC(=C=[S:1])/C(C)=[C:2](/O)Cl
bonds: broken S1–C2
reaction energy: -19.4 ± 0.6 kcal/mol
barrier: 20.4 ± 0.6 kcal/mol

reactant: CC1=C(C)[C:2](O)(Cl)[S:1][C]1
product: CC(=C=[S:1])/C(C)=[C:2](\O)Cl
bonds: broken S1–C2
reaction energy: -20.1 ± 0.6 kcal/mol
barrier: 22.1 ± 0.6 kcal/mol

reactant: CC1=C(C)[C:1]([OH:2])([Cl:3])S[C]1
product: CC1=C(C)[C:1](=[O:2])S[C]1.[ClH:3]
bonds: broken C1–Cl3, O2–H4; formed Cl3–H4
reaction energy: 3.4 ± 2.1 kcal/mol
barrier: 30.7 ± 2.1 kcal/mol

reactant: CC1=C(C)[C:2](O)([Cl:3])S[C:1]1
product: Cc1c(C)[c:2](O)s[c:1]1[Cl:3]
bonds: broken C2–Cl3; formed C1–Cl3
reaction energy: -51.2 ± 0.6 kcal/mol
barrier: 43.3 ± 2.1 kcal/mol

reactant: CC1=C(C)[C:2](Cl)([OH:3])S[C:1]1
product: CC1=C(C)[C@:2]2(Cl)S[C@:1]12[OH:3]
bonds: broken C2–O3; formed C1–C2, C1–O3
reaction energy: -4.2 ± 0.6 kcal/mol
barrier: 64.3 ± 0.7 kcal/mol

reactant: CC1=[C:3](C)[C:1](Cl)([OH:2])S[C]1
product: C/C([C]S[C:1](Cl)=[O:2])=[CH:3]\C
bonds: broken C1–C3, O2–H4; formed C3–H4
reaction energy: 8.4 ± 0.6 kcal/mol
barrier: 91.4 ± 2.1 kcal/mol